Calculated reaction energies (gas phase, electronic energies; reactants and products apart; machine-learned potential)

{
  "reactant": "C1=CCC=C1.CSCC(=O)O",
  "reactions_kcal_mol": [
    {
      "product": "CSCC(=O)OC1C=CCC1",
      "reaction_energy": -12.6,
      "error": 0.8,
      "type": "addition"
    },
    {
      "product": "CSC[C@]1(O)O[C@@H]2C=C[C@H]1C2",
      "reaction_energy": 3.1,
      "error": 0.8,
      "type": "[4+2] cycloaddition"
    },
    {
      "product": "CSCC(=O)OC1CC=CC1",
      "reaction_energy": -12.7,
      "error": 0.8,
      "type": "addition"
    },
    {
      "product": "CSCC(O)(O)C1C=CC=C1",
      "reaction_energy": -0.8,
      "error": 0.8,
      "type": "addition"
    },
    {
      "product": "CSCC(=O)[C@H]1CC=C[C@H]1O",
      "reaction_energy": -3.8,
      "error": 0.8
    },
    {
      "product": "O=C(O)CSCC1C=CCC1",
      "reaction_energy": -18.1,
      "error": 0.8,
      "type": "addition"
    }
  ]
}

---

{
  "reactant": "C1=CCC=C1.O=C(O)Cc1ccccc1",
  "reactions_kcal_mol": [
    {
      "product": "O=C(O)CC1=CC=C[C@H]2[C@@H]1[C@@H]1C=C[C@H]2C1",
      "reaction_energy": 4.3,
      "error": 0.7,
      "type": "[4+2] cycloaddition"
    }
  ]
}

---

{
  "reactant": "C=[N+]=[N-].O=C(O)Cc1ccc(C(F)(F)F)cc1",
  "reactions_kcal_mol": [
    {
      "product": "O=C(O)CC1=C[C@H]2CN=N[C@@]2(C(F)(F)F)C=C1",
      "reaction_energy": -5.5,
      "error": 1.2,
      "type": "[3+2] cycloaddition"
    },
    {
      "product": "O=C(O)CC1=C[C@H]2N=NC[C@@]2(C(F)(F)F)C=C1",
      "reaction_energy": -6.3,
      "error": 1.2,
      "type": "[3+2] cycloaddition"
    },
    {
      "product": "OC1(Cc2ccc(C(F)(F)F)cc2)N=NCO1",
      "reaction_energy": -11.1,
      "error": 1.2,
      "type": "[3+2] cycloaddition"
    }
  ]
}

---

{
  "reactant": "CNC.O=C(O)CC1CC1",
  "reactions_kcal_mol": [
    {
      "product": "CN(C)C(=O)CC1CC1.O",
      "reaction_energy": -4.5,
      "error": 0.7
    }
  ]
}

---

{
  "reactant": "CNC.NCC(=O)O",
  "reactions_kcal_mol": [
    {
      "product": "CN(C)C(O)(O)CN",
      "reaction_energy": -3.0,
      "error": 0.6,
      "type": "addition"
    }
  ]
}

---

{
  "reactant": "CNC.COCC(=O)O",
  "reactions_kcal_mol": [
    {
      "product": "COCC(O)(O)N(C)C",
      "reaction_energy": -2.5,
      "error": 0.6,
      "type": "addition"
    },
    {
      "product": "COCC(=O)N(C)C.O",
      "reaction_energy": -6.2,
      "error": 0.6
    },
    {
      "product": "CN(C)CC(=O)O.CO",
      "reaction_energy": -7.0,
      "error": 0.6
    },
    {
      "product": "CNC(O)(COC)OC",
      "reaction_energy": 3.6,
      "error": 0.6
    },
    {
      "product": "CNCC(O)(O)COC",
      "reaction_energy": -6.8,
      "error": 0.6,
      "type": "addition"
    },
    {
      "product": "CNCC(=O)COC.O",
      "reaction_energy": 6.9,
      "error": 0.6
    }
  ]
}

---

{
  "reactant": "CNC.NCCC(=O)O",
  "reactions_kcal_mol": [
    {
      "product": "CN(C)C(O)(O)CCN",
      "reaction_energy": -0.7,
      "error": 0.6,
      "type": "addition"
    },
    {
      "product": "CN(C)C(=O)CCN.O",
      "reaction_energy": -4.4,
      "error": 0.6
    },
    {
      "product": "CCN.CN(C)C(=O)O",
      "reaction_energy": -9.4,
      "error": 0.6
    },
    {
      "product": "CNC(O)(CCN)OC",
      "reaction_energy": 8.2,
      "error": 0.6
    },
    {
      "product": "CNC(=O)CCN.CO",
      "reaction_energy": 1.5,
      "error": 0.6
    }
  ]
}

---

{
  "reactant": "CNC.O=C(O)CC(F)(F)F",
  "reactions_kcal_mol": [
    {
      "product": "CN(C)C(O)(O)CC(F)(F)F",
      "reaction_energy": -1.3,
      "error": 0.8,
      "type": "addition"
    },
    {
      "product": "CN(C)C(=O)CC(F)(F)F.O",
      "reaction_energy": -6.3,
      "error": 0.8
    }
  ]
}

---

{
  "reactant": "CNC.O=C(O)CCC(=O)O",
  "reactions_kcal_mol": [
    {
      "product": "CN(C)C(=O)CCC(=O)O.O",
      "reaction_energy": -7.2,
      "error": 0.8
    }
  ]
}

---

{
  "reactant": "CC(=O)NCC(=O)O.CNC",
  "reactions_kcal_mol": [
    {
      "product": "C/C(O)=N/CC(=O)O.CNC",
      "reaction_energy": 13.8,
      "error": 0.8
    }
  ]
}

---

{
  "reactant": "CC(=O)CCC(=O)O.CNC",
  "reactions_kcal_mol": [
    {
      "product": "CC(=O)CCC(O)(O)N(C)C",
      "reaction_energy": 1.0,
      "error": 0.8,
      "type": "addition"
    },
    {
      "product": "CNCC(C)(O)CCC(=O)O",
      "reaction_energy": -13.0,
      "error": 0.8,
      "type": "addition"
    }
  ]
}

---

{
  "reactant": "CNC.O=C(O)CCF",
  "reactions_kcal_mol": [
    {
      "product": "CN(C)C(=O)CCF.O",
      "reaction_energy": -5.8,
      "error": 0.6
    },
    {
      "product": "CCF.CN(C)C(=O)O",
      "reaction_energy": -12.4,
      "error": 0.6
    },
    {
      "product": "CNCC(O)(O)CCF",
      "reaction_energy": -5.2,
      "error": 0.6,
      "type": "addition"
    }
  ]
}